Ring closure (ring of 6): 4 computed examples (electronic energies, gas phase; closed-shell steps only; ±3 kJ/mol)

barrier, reaction energy in kJ/mol
- C=C=N/C(C)=N\C#C/C=N\C → C=C1N=C(C)N=C=C1/C=N\C: 59, -51
- C#C/C(=C\C=O)O/C=N/C=N → N=C/N=C/OC1=C=COC=C1: 103, 36
- C=CC(C)=C=C=S → CC1=CCSC#C1: 155, 104
- CC(N)C#CC#CO → CC1C#C[C-]=C(O)[NH2+]1: 258, 232